Calculated relative energies of isomers, eV (gas phase, electronic energies; best shapes found; from a machine-learned potential)

| isomer | energy |
|---|---|
| CC(C)COC(=S)C(C)O | 0.00 |
| C/C(O)=C(\S)OCC(C)C | 0.53 ± 0.03 |
| CC(C)CO[C@@]1(S)O[C@@H]1C | 1.11 ± 0.03 |

---

| isomer | energy |
|---|---|
| BC(=C)/C=C(/C)C(C)F | 0.00 |
| B[C@@]12C[C@@H]1[C@]2(C)[C@H](C)F | 0.67 ± 0.03 |
| B=CC/C=C(/C)C(C)F | 0.93 ± 0.03 |

---

| isomer | energy |
|---|---|
| C/C(=C\OC(C)C)[SiH2]S | 0.00 |
| C[C@@H]1C[C@H]([C@H](C)[SiH2]S)O1 | 0.25 ± 0.03 |
| CC(C)OCC1(C)[SiH2]S1 | 0.55 ± 0.03 |
| CC(C)/[O+]=C/C(C)[SiH2][S-] | 0.71 ± 0.03 |
| CC(C)O[C]C(C)[SiH2]S | 1.84 ± 0.03 |

---

| isomer | energy |
|---|---|
| CNCOC(=O)ON | 0.00 |
| NOC(=O)CNCO | 0.08 ± 0.02 |
| NOC1(O)CNCO1 | 0.31 ± 0.02 |
| C=NCC(O)(O)ON | 0.57 ± 0.02 |

---

| isomer | energy |
|---|---|
| N[C@@]1(O)COCC(=O)[C@@]1(O)F | 0.00 |
| N[C@]12COC[C@](O)(O1)[C@@]2(O)F | 0.65 ± 0.03 |
| O[C@@]1(F)[C@@]2(O)COC[C@]1(O)N2 | 0.68 ± 0.03 |
| N=C(O)COC/C(O)=C(\O)F | 1.03 ± 0.03 |

---

| isomer | energy |
|---|---|
| NS/N=C\CC#CP | 0.00 |
| NSNC1CC1=C=P | 0.84 ± 0.02 |
| N/[S+]=N/CCC#C[PH-] | 1.41 ± 0.09 |

---

| isomer | energy |
|---|---|
| FC=C=NC1=CSCC1 | 0.00 |
| FC=C=NC1=CCCS1 | 0.07 ± 0.03 |
| FC=C=NC1C=CCS1 | 0.18 ± 0.03 |
| FC#CN1[C@@H]2CCS[C@@H]21 | 1.67 ± 0.03 |
| FC1=C=N[C@H]2SCC[C@H]12 | 2.13 ± 0.09 |
| C=C[C@@H]1[C@H](S)N1C#CF | 2.55 ± 0.03 |

---

| isomer | energy |
|---|---|
| C=NC(C)OC=S | 0.00 |
| O=CC/C=N\CS | 0.03 ± 0.02 |
| C=NC(O)CC=S | 0.16 ± 0.02 |
| C1N[C@@H]2C[C@@H](O2)S1 | 0.26 ± 0.02 |
| C=N[C@@H]1C[C@H](S)O1 | 0.47 ± 0.02 |

---

| isomer | energy |
|---|---|
| CC(F)C1=C(C2=CC2)CSC1 | 0.00 |
| C/C(=C(\C=S)C1=CC1)C(C)F | 0.69 ± 0.03 |
| C=C(/C(=C\S)C1=CC1)C(C)F | 0.76 ± 0.03 |
| C=C(C(CS)=C1C=C1)C(C)F | 1.05 ± 0.03 |
| C[C@@H](F)[C@@H]1C[C@]1(C=S)C1=CC1 | 1.08 ± 0.03 |

---

| isomer | energy |
|---|---|
| CC1=C(F)C(F)=C=C(Br)C1 | 0.00 |
| C=C(C)/C(F)=C(/F)C#CBr | 0.13 ± 0.03 |
| CC1=C(F)C(F)(C#CBr)C1 | 0.34 ± 0.03 |